Easiest reactions found, calculated (gas phase, electronic energies; relative to separate molecules; products apart, ions in contact; closed-shell steps only; ±0.7 kcal/mol)

reaction, reaction energy, barrier (kcal/mol)
NOC1(F)COC(=O)C1=S -> OC1=C2SNOC2(F)CO1 | 15.4 | 51.7
NOC1(F)COC(=O)C1=S -> O=C1NOC(F)(CO)C1=S | 1.1 | 51.8
NOC1(F)COC(=O)C1=S -> NOC(F)(C=O)C(S)=C=O | 17.5 | 79.3
NOC1(F)COC(=O)C1=S -> NOC(F)(C=O)C(=S)C=O | 22.8 | 81.6
C=C1C[C@H](O)[C@@]1(F)Cl -> C/C(CC=O)=C(\F)Cl | -11.7 | 49.3
C=C1C[C@H](O)[C@@]1(F)Cl -> C=C(C)C(F)(Cl)C=O | -10.2 | 50.4
C=C1C[C@H](O)[C@@]1(F)Cl -> OC1CC(CCl)=C1F | 2.9 | 54.5
C=C1C[C@H](O)[C@@]1(F)Cl -> C=C1CC(O)=C1F.Cl | 17.3 | 59.2
C=C1C[C@H](O)[C@@]1(F)Cl -> C=C1C=CC1(F)Cl.O | 16.8 | 72.7
C/C(=C/F)N=N.CON1ON1N -> C/C(CF)=N/NCON1ON1N | -26.0 | 69.4
C=N[C@H](ONC)[C@@H](Cl)PS -> CNO[C@H]1NCP(S)[C@@H]1Cl | -18.4 | 41.3
C=N[C@H](ONC)[C@@H](Cl)PS -> C/N=C\ONC.S/P=C/Cl | 23.1 | 42.0
C=N[C@H](ONC)[C@@H](Cl)PS -> C=N.C=N[C@H](O)[C@@H](Cl)PS | -19.4 | 55.0
C=N[C@H](ONC)[C@@H](Cl)PS -> C=N/C(=C/PS)O[NH2+]C.[Cl-] | 39.0 | 55.1
C=N[C@H](ONC)[C@@H](Cl)PS -> C=NC(/C=P/S)ONC.Cl | 15.0 | 56.4